Calculated reaction path (gas phase, electronic energies; machine-learned potential, ±0.6 kcal/mol)

CC(OCBr)N(C)O → C=NC(C)OCBr.O (loss of water)

18
reactant, positions in Å
C -0.15 -0.87 -1.57
C -0.16 -0.24 -0.19
O -0.20 -1.30 0.77
C -1.20 -1.19 1.70
Br -2.98 -1.66 0.96
N 1.05 0.51 0.07
C 1.22 1.62 -0.86
O 0.84 1.13 1.35
H -0.23 -0.12 -2.35
H 0.77 -1.44 -1.71
H -1.00 -1.54 -1.64
H -1.04 0.39 -0.06
H -1.32 -0.18 2.08
H -1.03 -1.92 2.48
H 1.45 1.22 -1.85
H 0.33 2.26 -0.92
H 2.06 2.22 -0.53
H 1.48 0.68 1.90

18
transition state, 59.4 kcal/mol above the reactant
C -0.29 -1.06 -1.67
C -0.17 -0.35 -0.33
O -0.24 -1.33 0.69
C -1.07 -1.02 1.73
Br -2.99 -1.21 1.24
N 1.13 0.29 -0.29
C 1.18 1.49 -0.94
O 0.88 1.24 1.42
H -0.25 -0.36 -2.49
H 0.52 -1.78 -1.77
H -1.24 -1.59 -1.68
H -0.97 0.38 -0.20
H -0.97 -0.00 2.08
H -0.91 -1.75 2.52
H 2.15 1.74 -1.37
H 0.30 1.83 -1.50
H 1.11 1.96 0.25
H 1.71 1.13 1.90

18
product, -29.2 kcal/mol relative to the reactant
C 0.28 -1.44 -1.65
C -0.41 -0.47 -0.73
O -0.68 -1.17 0.47
C -1.22 -0.41 1.49
Br -3.05 0.23 1.07
N 0.48 0.66 -0.44
C 0.15 1.78 -0.94
O 1.93 0.76 2.06
H 0.47 -0.97 -2.61
H 1.22 -1.77 -1.21
H -0.37 -2.31 -1.80
H -1.36 -0.11 -1.15
H -0.65 0.49 1.71
H -1.33 -1.04 2.35
H 0.79 2.63 -0.78
H -0.76 1.91 -1.54
H 1.66 0.61 1.14
H 2.71 0.21 2.18

Bond lengths, start to saddle to product (Å; atoms in order): N6-O8 1.44, 1.98, 2.90; C7-H17 1.08, 1.29, 2.83; O8-H17 2.49, 1.39, 0.97